Loss of carbon monoxide: 9 computed examples (gas phase, no zero-point energy; products apart; closed-shell steps only)

(barrier, reaction energy; kJ/mol)
- O=CCC(=O)/C=C(/O)[SiH3] → C=C(O)/C=C(/O)[SiH3].[C-]#[O+]: 181 ± 3, 54 ± 3
- O=C1OC(=S)CSC1=O → O=C1OC(=S)CS1.[C-]#[O+]: 187 ± 3, -35 ± 3
- C/C(=N/N)C(=O)C(=O)O → C/C(=N/N)C(=O)O.[C-]#[O+]: 242 ± 3, -15 ± 3
- CN(C)C(F)(Br)OC=O → CN(C)C(O)(F)Br.[C-]#[O+]: 248 ± 3, 7 ± 3
- CS/N=C(\C)C=O → C[C]NSC.[C-]#[O+]: 280 ± 2, 196 ± 2
- O=CC1=NOCC=C1 → [C-]#[O+].[C]1C=CCON1: 281 ± 2, 162 ± 2
- CCC(CC)OC=O → CCC(O)CC.[C-]#[O+]: 303 ± 1, 56 ± 1
- C[C@H]1[C@H](F)N1C=O → C[C@@H]1N[C@H]1F.[C-]#[O+]: 317 ± 2, 23 ± 2
- C#CC(=C)C=O → C#CC=C.[C-]#[O+]: 352 ± 1, 7 ± 1